Isomers, calculated energies in kcal/mol (electronic energies, gas phase; best shapes found; from a machine-learned potential, ±0.6 kcal/mol)

| isomer | energy |
|---|---|
| COC1=C(O)C(=O)C1=N | 0.0 |
| COC(=C=N)C(O)=C=O | 35.9 |
| CO/C(C#N)=C(\O)[C]O | 40.1 |

---

| isomer | energy |
|---|---|
| CC(C)/C=C/N(C)C | 0.0 |
| C=CC(CC)N(C)C | 7.1 |
| C[C@H]1C(N(C)C)[C@@H]1C | 8.8 |
| C[C-]1[C@H]([NH+](C)C)[C@@H]1C | 75.3 |

---

| isomer | energy |
|---|---|
| C/N=C1\CCCC1(C)S | 0.0 |
| CCC/C(=N\C)C(C)=S | 14.0 |
| CCCC1(C)S/C1=N\C | 16.9 |
| CC1=C(N(C)S)CCC1 | 18.7 |

---

| isomer | energy |
|---|---|
| CC1C(=O)NC(N)=C1Cl | 0.0 |
| CC1(Cl)C=C(O)N=C1N | 8.0 |
| CC1=C(O)N=C(N)C1Cl | 8.6 |
| CC1C(O)=NC(N)=C1Cl | 8.9 |
| CC/C(Cl)=C(/N)N=C=O | 10.5 |
| CC1=C(Cl)C(N)=NC1O | 11.0 |
| CC1(O)C=C(Cl)C(N)=N1 | 12.4 |
| CC1C(O)=[NH+]C([NH-])=C1Cl | 51.6 |

---

| isomer | energy |
|---|---|
| N/C=C(/N)C(=O)S | 0.0 |
| N/C=C(/N)C(O)=S | 1.4 |
| N=CC(N)C(O)=S | 13.0 |
| NC1(C(O)=S)CN1 | 24.2 |

---

| isomer | energy |
|---|---|
| CC(=O)C1(C)CC=C(CS)O1 | 0.0 |
| C=C1O[C@@]2(C)C[C@@H]1O[C@@]2(C)S | 8.9 |
| C=C(O)C1(C)CC=C(CS)O1 | 11.2 |
| C[C@]12CC=C(CS[C@]1(C)O)O2 | 24.1 |
| C[C@]1(O)CC=C=CS[C@]1(C)O | 33.2 |